Isomers, calculated energies in kJ/mol (electronic energies, gas phase; best shapes found; ±2 kJ/mol)

| isomer | energy |
|---|---|
| CC1=CC(=N)CN1 | 0 |
| C/C=C1/NCC1=N | 125 |
| CC#CC(=N)CN | 136 |
| C=C=C=C(N)CN | 183 |
| CC#CC1(N)CN1 | 211 |